Isomers by computed energy, kJ/mol (gas phase, electronic energies; best shapes found)

isomer,energy
CSC(C)(C)C([SiH3])NC=S,0
CS[C@@]1(C)CSCN[C@@H]1[SiH3],1 ± 3
C=N[C@H]([SiH3])[C@](C)(CS)SC,66 ± 3
CSC(C)CSC/N=C/[SiH3],71 ± 3
CS[C@@]1(C)CSC[NH2+][C@@H]1[SiH2-],195 ± 3

---

isomer,energy
C[C@@H]1CC[C@@H]([C@H](C)F)S1,0
CC[C@@H]1S[C@@H](C)[C@@]1(C)F,41 ± 3
C=CS[C@@H](CC)[C@H](C)F,88 ± 3

---

isomer,energy
O=C1OP1,0
OC1=PO1,100 ± 8
O=[C-][O+]=P,150 ± 9

---

isomer,energy
O=CC1(S)OCCS1,0
O=CC(=S)SCCO,5 ± 2
O=CC(=S)OCCS,18 ± 2

---

isomer,energy
C=N/C(=C/CO)C(N)=O,0
C/N=C1\C(=N)OC1CO,94 ± 3
C=NC1=C(N)OC1CO,145 ± 3
C=NC(=C=N)C(O)CO,162 ± 3

---

isomer,energy
C#C/C(C#N)=C\N,0
C=C=C(C#N)C=N,20 ± 2
C#CC(=C=N)C=N,116 ± 2

---

isomer,energy
CCSCC=O,0
CCOC1CS1,58 ± 2
C=C(S)OCC,60 ± 2
CCOCC=S,82 ± 2

---

isomer,energy
CCC/C(C)=C(/C=O)C(C)F,0
C=C(CCC)[C@@H](C=O)[C@@H](C)F,8 ± 3
C=C(CCC)/C(=C\O)C(C)F,28 ± 3
C[C@@H](F)[C@@H](C=O)C1(C)CCC1,31 ± 3

---

isomer,energy
C/C(F)=C(\F)C1=NNCC1,0
C=CC(=N\N)/C(F)=C(/C)F,75 ± 3
C/C=C(N=N)/C(F)=C(/C)F,89 ± 3
C=C/C(N=N)=C(\F)C(C)F,92 ± 3
C/C(F)=C(\F)C1=NNC1C,98 ± 3

---

isomer,energy
C=NC[C@@H]1C[C@@H](C)C(=C)O1,0
C=NC/C=C/C(C)C(C)=O,1 ± 3
C=[NH+][CH-]/C=C/C(C)C(C)=O,95 ± 3